Calculated reactions (gas phase, no zero-point energy; products apart; closed-shell steps only; from a machine-learned potential)

C/N=[C:2]1\[BH2-:1][O+:4](C)[C:3]1(C)C → CN=[C:2]=[C:3](C)C.C[O:4][BH2:1] (retro-[2+2] cycloaddition): broken B1-C2, C3-O4; energy change -1.9 ± 0.6 kcal/mol, Ea = 27.8 ± 0.6 kcal/mol

C/N=C1/C(C)(C)[O+:2]([CH3:3])[BH2-:1]1 → C/N=C1/C(C)(C)[O:2][BH:1]1.[CH4:3] (loss of methane): broken B1-H4, O2-C3; formed C3-H4; energy change -26.1 ± 0.6 kcal/mol, Ea = 72.4 ± 0.6 kcal/mol

C/N=[C:2]1/C(C)(C)[O+]([CH3:3])[BH2-:1]1 → C/N=[CH:2]/C(C)(C)[O+]([BH2:1])[CH2-:3] (rearrangement): broken B1-C2, C3-H4; formed C2-H4; energy change 63.2 ± 0.6 kcal/mol, Ea = 84.8 ± 0.7 kcal/mol


C/C(P[SH:2])=[CH:1]/C → CC(=[PH]=[S:2])[CH2:1]C ([1,4] hydrogen shift): broken S2-H3; formed C1-H3; energy change 3.2 ± 0.4 kcal/mol, Ea = 42.6 ± 0.4 kcal/mol

C/[CH:1]=[C:2](/C)P[SH:3] → C[CH2:1][C:2]1(C)P[S:3]1 (rearrangement): broken S3-H4; formed C1-H4, C2-S3; energy change -5.4 ± 0.4 kcal/mol, Ea = 51.2 ± 0.4 kcal/mol

C/C=[C:1](/C)[PH:2][SH:3] → C/C=[CH:1]/C.[PH:2]=[S:3] (fragmentation): broken C1-P2, S3-H4; formed C1-H4; energy change 22.8 ± 0.4 kcal/mol, Ea = 55.5 ± 0.5 kcal/mol

C/C(=C/[CH3:1])[PH:2][SH:3] → CC(C=[CH2:1])=[PH:2].[SH2:3] (loss of hydrogen sulfide): broken C1-H4, P2-S3; formed S3-H4; energy change 31.4 ± 0.4 kcal/mol, Ea = 57.7 ± 0.4 kcal/mol

C/C(=[CH:1]/C)[PH:2][SH:3] → CC([CH:1](C)[SH:3])=[PH:2] ([1,3] shift of a group): broken P2-S3; formed C1-S3; energy change 13.4 ± 0.4 kcal/mol, Ea = 62.4 ± 2.0 kcal/mol


CO[C:1]1=C(F)[O:2][CH2:3][N:4]([CH3:5])N1C → CO[C:1](C(F)=[O:2])(N(C)[N:4]=[CH2:3])[CH3:5] (rearrangement): broken O2-C3, N4-C5; formed C1-C5; energy change -23.6 ± 0.8 kcal/mol, Ea = 56.2 ± 0.8 kcal/mol